Calculated reactions, lowest barriers found (electronic energies, gas phase; products apart; closed-shell steps only; ±0.6 kcal/mol)

Reactant: CC(=O)C#COC#CO
Product: CC(=O)/C=C1\OC1=C=O
Barrier: 44.8 kcal/mol
Reaction energy: -39.6 kcal/mol

---

Reactant: C=C1NC[C@H](C)[C@H](C)[C@@H]1Br
Product: CC1=NC[C@H](C)[C@H](C)[C@@H]1Br
Barrier: 63.3 kcal/mol
Reaction energy: -5.1 kcal/mol

Reactant: C=C1NC[C@H](C)[C@H](C)[C@@H]1Br
Product: C=CC(C)CN/C(C)=C/Br
Barrier: 64.6 kcal/mol
Reaction energy: 21.7 kcal/mol

---

Reactant: COCCC(N)(N)C#N
Product: COCCC(=N)C#N.N
Barrier: 60.2 kcal/mol
Reaction energy: 15.0 kcal/mol

Reactant: COCCC(N)(N)C#N
Product: C=COC.N=C=C(N)N
Barrier: 76.4 kcal/mol
Reaction energy: 51.8 kcal/mol

Reactant: COCCC(N)(N)C#N
Product: COC/C=C(\N)C#N.N
Barrier: 77.8 kcal/mol
Reaction energy: 13.2 kcal/mol

Reactant: COCCC(N)(N)C#N
Product: C/N=C1\OCCC1(N)N
Barrier: 85.2 kcal/mol
Reaction energy: -10.2 kcal/mol

---

Reactant: N=C(O)/C(=C\N)CO
Product: N=C/C(CO)=C(\N)O
Barrier: 13.2 kcal/mol
Reaction energy: 6.8 kcal/mol

Reactant: N=C(O)/C(=C\N)CO
Product: N=C=C(C=N)CO.O
Barrier: 46.9 kcal/mol
Reaction energy: 33.4 kcal/mol